Calculated reaction path (gas phase, no zero-point energy; ±2 kJ/mol)

O=C(O)CC(CO)c1ccccc1 → O=C1C[C@@H](CO)[C@@]2(C=CC=CC2)O1

25
reactant, positions in Å
C 1.56 0.26 -1.03
C 2.27 1.46 -1.09
C 1.63 2.66 -0.79
C 0.29 2.64 -0.44
C -0.42 1.45 -0.38
C 0.21 0.24 -0.67
C -0.49 -1.10 -0.59
C 0.05 -1.96 0.57
C -0.16 -1.37 1.95
O -0.98 -1.78 2.73
O 0.64 -0.34 2.28
C -2.02 -1.04 -0.57
O -2.57 -0.43 0.58
H 2.06 -0.67 -1.28
H 3.31 1.45 -1.37
H 2.18 3.59 -0.83
H -0.22 3.57 -0.20
H -1.45 1.45 -0.07
H -0.24 -1.65 -1.50
H -0.45 -2.93 0.57
H 1.12 -2.13 0.42
H 1.14 -0.04 1.51
H -2.41 -2.05 -0.70
H -2.36 -0.44 -1.41
H -2.47 -1.03 1.34

25
transition state, 265 kJ/mol above the reactant
C 1.53 0.15 -0.32
C 2.33 1.36 -0.44
C 1.73 2.57 -0.55
C 0.31 2.63 -0.61
C -0.49 1.51 -0.60
C 0.09 0.23 -0.50
C -0.73 -1.02 -0.63
C -0.17 -2.16 0.22
C 0.17 -1.73 1.66
O 0.62 -2.57 2.42
O -0.01 -0.47 1.88
C -2.22 -0.77 -0.37
O -2.50 -0.11 0.84
H 2.00 -0.76 -0.68
H 3.40 1.27 -0.38
H 2.30 3.48 -0.58
H -0.16 3.60 -0.69
H -1.56 1.61 -0.64
H -0.64 -1.31 -1.68
H -0.89 -2.98 0.25
H 0.74 -2.58 -0.21
H 1.45 -0.02 0.81
H -2.72 -1.74 -0.41
H -2.64 -0.17 -1.18
H -1.71 -0.19 1.42

25
product, 98 kJ/mol relative to the reactant
C 1.58 0.05 -0.64
C 2.38 1.30 -0.41
C 1.77 2.48 -0.33
C 0.31 2.55 -0.43
C -0.45 1.46 -0.34
C 0.16 0.11 -0.08
C -0.65 -1.12 -0.53
C -0.24 -2.16 0.50
C 0.09 -1.34 1.73
O 0.22 -1.71 2.86
O 0.23 -0.04 1.37
C -2.16 -0.92 -0.52
O -2.69 -0.68 0.78
H 1.51 -0.12 -1.72
H 3.46 1.22 -0.37
H 2.33 3.40 -0.22
H -0.15 3.52 -0.55
H -1.53 1.55 -0.37
H -0.37 -1.40 -1.55
H -1.02 -2.88 0.75
H 0.66 -2.71 0.21
H 2.10 -0.82 -0.22
H -2.64 -1.84 -0.85
H -2.45 -0.13 -1.22
H -2.24 0.08 1.17

Bond lengths, start to saddle to product (Å; atoms in order): O11–H22 0.97, 1.86, 2.58; C1–H22 2.60, 1.15, 1.09; C6–O11 3.04, 2.48, 1.46